Loss of hydrogen fluoride, calculated (gas phase, electronic energies; products apart, ions in contact; closed-shell steps only; ±2 kJ/mol)

reaction energy in kJ/mol
CC1=C[C@@H](F)[C@](C)(F)C1 | CC1=CC(C)(F)C=C1.F | 70
COC([O-])(F)CCF | C=CC([O-])(F)OC.F | 53
FC1COC/C1=C(\[SiH3])Cl | F.[SiH3]/C(Cl)=C1/C=COC1 | 5
C=C(F)[C@@H](C)[C@@H](C)CO | C=C=C(C)C(C)CO.F | 97
CC(F)=C=C1NC1C | CC#CC1=NC1C.F | 24
NC#CCCCF | C=CCC#CN.F | 61
C=C[C@@H](C)C[C@H](C)F | C=CCC(C)C=C.F | 74
CC1=C[C@@H](F)[C@](C)(F)C1 | CC1=CC(F)C(C)=C1.F | 71